Calculated reactions, lowest barriers found (electronic energies, gas phase; relative to separate molecules)

From C=C/C=C/OC.NCc1ccco1
- CO[C@H]1C=CC[C@H]2C=C(CN)O[C@H]21: ΔE = -20.0 ± 0.9 kcal/mol; Ea = 32.4 ± 0.9 kcal/mol

From C=C/C=C/OC.O=C(O)Cc1ccco1
- C=C[C@H]1[C@H](OC)[C@H]2C=C[C@]1(CC(=O)O)O2: ΔE = -7.7 ± 0.6 kcal/mol; Ea = 29.7 ± 0.6 kcal/mol
- COC/C=C/Cc1ccoc1CC(=O)O: ΔE = -17.1 ± 0.6 kcal/mol; Ea = 72.9 ± 0.6 kcal/mol

From C=C/C=C\OC.OCCc1ccco1
- C=CCC(OC)OCCc1ccco1: ΔE = -15.2 ± 0.6 kcal/mol; Ea = 49.7 ± 0.6 kcal/mol

From C=C/C=C/OC.COCc1ccco1
- COC[C@]12CC=C[C@@H](OC)[C@H]1C=CO2: ΔE = -23.3 ± 0.6 kcal/mol; Ea = 27.5 ± 0.7 kcal/mol
- COCC1=C[C@H]2CC=C[C@H](OC)[C@H]2O1: ΔE = -21.6 ± 0.6 kcal/mol; Ea = 32.2 ± 0.6 kcal/mol

From C=C/C=C/OC.Oc1ccco1
- CO[C@H]1C=CC[C@]2(O)OC=C[C@H]12: ΔE = -27.1 ± 0.5 kcal/mol; Ea = 27.2 ± 0.6 kcal/mol

From C=C/C=C\OC.NCc1ccco1
- C=C[C@@H]1[C@H](OC)[C@@]2(CN)C=C[C@@H]1O2: ΔE = -7.3 ± 0.9 kcal/mol; Ea = 30.6 ± 0.9 kcal/mol

From C=CC(=C)OC.Sc1ccco1
- C=C(OC)[C@H]1C[C@H]2C=C[C@]1(S)O2: ΔE = -11.3 ± 0.8 kcal/mol; Ea = 21.7 ± 0.8 kcal/mol
- C=C[C@]1(OC)C[C@@H]2C=C[C@@]1(S)O2: ΔE = -5.1 ± 0.8 kcal/mol; Ea = 25.4 ± 0.8 kcal/mol
- C=C[C@H](C[C@@H]1C=COC1=S)OC: ΔE = -14.1 ± 0.8 kcal/mol; Ea = 35.0 ± 0.8 kcal/mol

From C=CC(=C)OC.CN(C)c1ccco1
- C=C(OC)[C@H]1C[C@H]2C=C[C@]1(N(C)C)O2: ΔE = -11.3 ± 1.0 kcal/mol; Ea = 19.1 ± 1.0 kcal/mol

From C=CC(=C)OC.C=Cc1ccco1
- COC1=CCC(c2ccco2)CC1: ΔE = -41.5 ± 0.5 kcal/mol; Ea = 24.5 ± 0.5 kcal/mol
- COC1=CCCC(c2ccco2)C1: ΔE = -41.3 ± 0.5 kcal/mol; Ea = 25.4 ± 0.5 kcal/mol

From Brc1ccco1.C=CC(=C)OC
- C=C(OC)[C@H]1C[C@@]2(Br)C=C[C@@H]1O2: ΔE = -15.0 ± 0.9 kcal/mol; Ea = 21.1 ± 0.8 kcal/mol
- C=CC(=C)OCC1(Br)C=CCO1: ΔE = -14.8 ± 0.8 kcal/mol; Ea = 62.7 ± 0.8 kcal/mol

From C=CC(=C)OC.c1ccoc1
- C=C(OC)[C@H]1C[C@H]2C=C[C@@H]1O2: ΔE = -10.2 ± 0.5 kcal/mol; Ea = 23.1 ± 0.5 kcal/mol
- COC1=CC[C@H]2OC=C[C@H]2C1: ΔE = -25.6 ± 0.5 kcal/mol; Ea = 30.7 ± 0.5 kcal/mol
- C=C[C@]1(OC)C[C@H]2C=C[C@@H]1O2: ΔE = -3.8 ± 0.4 kcal/mol; Ea = 31.9 ± 0.5 kcal/mol
- C/C=C(\Cc1ccoc1)OC: ΔE = -22.1 ± 0.4 kcal/mol; Ea = 49.8 ± 0.4 kcal/mol

From Brc1ccco1.C=CN(C)C
- CN(C)[C@H]1C[C@H]2C=C[C@]1(Br)O2: ΔE = -11.0 ± 0.8 kcal/mol; Ea = 27.5 ± 0.8 kcal/mol
- C=C(N(C)C)C1(Br)C=CCO1: ΔE = -10.8 ± 0.8 kcal/mol; Ea = 55.6 ± 0.8 kcal/mol
- CN(C)CCc1coc(Br)c1: ΔE = -20.5 ± 0.8 kcal/mol; Ea = 101.1 ± 0.8 kcal/mol